Computed reactions, easiest found (gas phase, electronic energies; reactants and products apart; closed-shell steps only)

**CC(C)CC(=S)[SiH]1C=C1**
→ C=C(S)[SiH]1C=C1.C=CC: reaction energy 25 ± 1 kcal/mol   barrier 49 ± 1 kcal/mol  (loss of propene)
→ C=C[Si@H]1C[C@@H](C)CC1=S: reaction energy -34 ± 1 kcal/mol   barrier 61 ± 1 kcal/mol
→ CC(C)/C=C(/S)[SiH]1C=C1: reaction energy 2 ± 1 kcal/mol   barrier 62 ± 1 kcal/mol  ([1,3] hydrogen shift)


**C=C/C(Cl)=C(\C)C(Cl)C=O**
→ C[C@]1([C@H](Cl)C=O)CC=C1Cl: reaction energy 6 ± 1 kcal/mol   barrier 45 ± 1 kcal/mol  (ring closure (ring of 4))
→ CC(=C/C=O)/C(Cl)=C\CCl: reaction energy -3 ± 1 kcal/mol   barrier 53 ± 1 kcal/mol  ([1,5] shift of a group)
→ C=C[C@]1(Cl)C(=C)[C@H](Cl)[C@@H]1O: reaction energy 13 ± 1 kcal/mol   barrier 63 ± 1 kcal/mol
→ C[C@]12C(Cl)=CCO[C@@H]1[C@H]2Cl: reaction energy 50 ± 1 kcal/mol   barrier 67 ± 1 kcal/mol
→ C=C=C=C(C)C(Cl)C=O.Cl: reaction energy 38 ± 1 kcal/mol   barrier 77 ± 1 kcal/mol  (loss of hydrogen chloride)


**C[C@H](N)[C@]1(N)CCCCN1C**
→ CC(N)C1=CCCCN1C.N: reaction energy 14 ± 1 kcal/mol   barrier 68 ± 1 kcal/mol  (loss of ammonia)


**C=C(N)/C(CCl)=C(/Cl)SC**
→ CSC1(Cl)CC(N)=C1CCl: reaction energy 0 ± 1 kcal/mol   barrier 33 ± 1 kcal/mol  (ring closure (ring of 4))
→ CS/C(Cl)=C(/CCl)C(C)=N: reaction energy -2 ± 1 kcal/mol   barrier 63 ± 1 kcal/mol  ([1,3] hydrogen shift)


**CO/C(N)=C/C(C)(C)N**
→ C.COC(=N)/C=C(\C)N: reaction energy 6 ± 1 kcal/mol   barrier 61 ± 1 kcal/mol  (loss of methane)
→ CO/C(N)=[C-]/C(C)(C)[NH3+]: reaction energy 69 ± 1 kcal/mol   barrier 72 ± 1 kcal/mol  ([1,3] hydrogen shift)
→ C=C(C)/C=C(\N)OC.N: reaction energy 19 ± 1 kcal/mol   barrier 75 ± 1 kcal/mol  (loss of ammonia)
→ C.CO/C(N)=C/C(C)=N: reaction energy 8 ± 1 kcal/mol   barrier 89 ± 2 kcal/mol  (loss of methane)
→ CO/C=C(\N)C(C)(C)N: reaction energy 8 ± 1 kcal/mol   barrier 134 ± 1 kcal/mol


**CC1=CNOP(=N[S-])=[O+]1.ClC1=C2SCN2N1**
→ CC1=CNOP(/N=S2/CN3NC(Cl)=C3S2)O1: reaction energy -47 ± 2 kcal/mol   barrier 17 ± 2 kcal/mol
→ CC1=CN([C@]2(Cl)NN3CS[C@H]32)OP(=N[S-])=[O+]1: reaction energy -43 ± 2 kcal/mol   barrier 32 ± 2 kcal/mol  (addition)